[1,3] shift of a group: 14 computed examples (electronic energies, gas phase; closed-shell steps only; machine-learned potential)

(barrier, reaction energy; eV)
C=C1SC(C)=CSNC1C → C=C1[C@@H](C(C)=S)SN[C@@H]1C: 3.14 ± 0.09, -0.10 ± 0.03
FC1(CCl)CNC=N1 → FC1N=C(CCl)CN1: 2.11 ± 0.03, +0.20 ± 0.02
CC(C)=C(S)CN → C=C(S)C(C)(C)N: 3.21 ± 0.02, -0.02 ± 0.02
ON/C=C1/CCCO1 → N=CC1(O)CCCO1: 1.60 ± 0.03, -1.91 ± 0.02
C=C(C#N)C(=O)C(=O)Cl → N#CC(=C=O)CC(=O)Cl: 3.02 ± 0.03, -0.19 ± 0.03
COC1(SC(=O)Cl)CO1 → COC1(OC(=S)Cl)CO1: 2.07 ± 0.03, +0.69 ± 0.03
C=C(CC)C(Cl)=C=O → C=C=C(Cl)C(=O)CC: 3.34 ± 0.02, +0.20 ± 0.02
C#CC([SiH3])P(S)Br → [SiH3]C=C=CP(S)Br: 1.99 ± 0.02, -0.19 ± 0.02
O=N[C@@H]1N[C@@]12CO2 → C1=NOC2(CO2)N1: 1.13 ± 0.02, -2.23 ± 0.02
CC(=O)OC(=[NH2+])C[SiH3] → CC(=O)[NH2+]C(=O)C[SiH3]: 1.50 ± 0.02, +1.05 ± 0.02
C=C1CCCN1F → FCC1=NCCC1: 1.61 ± 0.09, -2.07 ± 0.02
NC/C=[O+]/[B-](F)(F)F → NCC(F)OB(F)F: 1.14 ± 0.02, +0.17 ± 0.02
CC1NC(F)=C1NO → C[C@@H]1N[C@@](O)(F)C1=N: 1.46 ± 0.02, -2.42 ± 0.03
CC1=NCC(C=S)N1[SiH3] → CC1=NC(C=S)CN1[SiH3]: 2.89 ± 0.03, +0.08 ± 0.03